Computed reactions and their energies (gas phase, electronic energies; reactants and products apart; closed-shell steps only)

CCN(O)CNC
1. C=NC.CCNO; ΔE 19.0 ± 0.5 kcal/mol
2. CC/N=C/NC.O; ΔE -32.5 ± 0.5 kcal/mol  (loss of water)
3. C/C=N\CNC.O; ΔE -21.6 ± 0.5 kcal/mol  (loss of water)
4. CC/N=C\NC.O; ΔE -26.8 ± 0.5 kcal/mol  (loss of water)
5. C=C.CNCNO; ΔE 23.8 ± 0.5 kcal/mol  (loss of ethylene)
6. CCN=O.CNC; ΔE 25.3 ± 0.5 kcal/mol  (loss of dimethylamine)
C[C@@H]1CC[C@H](C)[C@H]1[SiH2]N
1. C[C@@H]1CC[C@H](C)C1.N=[SiH2]; ΔE 51.5 ± 0.6 kcal/mol
C[C@@]1(F)CCOC[C@@H]1CO
1. CC1=CCOCC1CO.F; ΔE 18.2 ± 0.7 kcal/mol  (loss of hydrogen fluoride)
2. C=C1COCCC1(C)F.O; ΔE 13.0 ± 0.7 kcal/mol  (loss of water)
3. C=CC(C)(F)C(CO)CO; ΔE 17.1 ± 0.7 kcal/mol
4. C=O.CC1(F)CCOCC1; ΔE 18.6 ± 0.7 kcal/mol  (loss of formaldehyde)
5. C[C@@]1(F)CC[OH+][CH-][C@@H]1CO; ΔE 82.7 ± 0.7 kcal/mol  ([1,2] hydrogen shift)
6. C=C(F)CCOCCCO; ΔE 24.8 ± 0.7 kcal/mol
O=N[C@@H]1O[C@H]1C(=O)Cl
1. C#[N+][O-].O=CC(=O)Cl; ΔE 0.9 ± 0.6 kcal/mol  (retro-[2+1] cycloaddition)
2. O=C(Cl)C1OC=NO1; ΔE -35.6 ± 0.6 kcal/mol  ([1,3] shift of a group)
3. O=[N+]=CC([O-])C(=O)Cl; ΔE 37.2 ± 2.1 kcal/mol  (ring opening)
4. O=NO/C=C/C(=O)Cl; ΔE -14.4 ± 0.6 kcal/mol
5. O=N[C@@H]1OC(=O)[C@H]1Cl; ΔE -14.3 ± 0.6 kcal/mol
6. Cl.O=C=C1OC1N=O; ΔE 48.3 ± 0.6 kcal/mol  (loss of hydrogen chloride)
NC=C=C(N)C(Cl)CBr
1. [NH-]C=C=C([NH3+])C(Cl)CBr; ΔE 37.7 ± 0.6 kcal/mol  ([1,5] hydrogen shift)
2. N=C/C=C(/N)C(Cl)CBr; ΔE -17.4 ± 0.6 kcal/mol  ([1,3] hydrogen shift)
3. [NH-]C(=C=C[NH3+])C(Cl)CBr; ΔE 41.5 ± 0.6 kcal/mol  ([1,5] hydrogen shift)
4. N/C=C(Cl)/C(N)=C\CBr; ΔE -18.8 ± 0.6 kcal/mol  ([1,3] shift of a group)
5. N=C(/C=C/N)C(Cl)CBr; ΔE -19.2 ± 0.6 kcal/mol  ([1,3] hydrogen shift)
6. N=C(/C=C\N)C(Cl)CBr; ΔE -24.0 ± 0.6 kcal/mol  ([1,3] hydrogen shift)
7. Br.C=C(Cl)C(N)=C=CN; ΔE 20.8 ± 0.6 kcal/mol  (loss of hydrogen bromide)
CC1=C=C(CN)OCN1N
1. C/C(C#CCN)=N\N.C=O; ΔE -3.0 ± 0.7 kcal/mol  (retro-[4+2] cycloaddition)
2. CC1=CC2(CN2)OCN1N; ΔE -28.9 ± 0.7 kcal/mol
C[C@@]1(P)O[C@@H]1C(=O)Br
1. CC(=P)C(O)C(=O)Br; ΔE -13.3 ± 0.6 kcal/mol
2. CC(P)C(=O)C(=O)Br; ΔE -20.3 ± 0.6 kcal/mol
FC1C=CN=C1.N[C@@]1(F)C[C@H]1Cl
1. N[C@@]1(F)[C@H]([C@@H]2C=NC[C@@H]2F)[C@H]1Cl; ΔE -30.6 ± 0.8 kcal/mol  (addition)
2. N[C@@]1(F)[C@@H]([C@H]2C=NC[C@@H]2F)[C@H]1Cl; ΔE -30.5 ± 0.8 kcal/mol  (addition)
C#CC(=C=O)NC
1. C=C=C=C=O.C=N; ΔE 16.9 ± 0.5 kcal/mol
2. C=C1C(=O)/C1=N\C; ΔE 14.8 ± 0.5 kcal/mol
3. C#C/C=N/C.[C-]#[O+]; ΔE -7.6 ± 0.5 kcal/mol  (loss of carbon monoxide)
4. C/N=C1/C=CC1=O; ΔE -24.1 ± 0.5 kcal/mol
CN1CC(=S)N(C)N1
1. CN1C=C(S)N(C)N1; ΔE 18.4 ± 0.6 kcal/mol  ([1,3] hydrogen shift)
2. CN1CC2(S)N(C)N12; ΔE 44.9 ± 0.6 kcal/mol
C=CNCC(C=C)CO
1. C=CNC/C=C\C.C=O; ΔE 20.6 ± 0.6 kcal/mol  (loss of formaldehyde)
2. C[C@@H]1CC=NC[C@H]1CO; ΔE -23.6 ± 0.6 kcal/mol
3. OCC1CCCC=NC1; ΔE -19.2 ± 0.6 kcal/mol
4. OCC1=CCCCNC1; ΔE -12.9 ± 0.6 kcal/mol
5. C=CNCC1CCOC1; ΔE -7.8 ± 0.6 kcal/mol
6. C=CCCNC=C.C=O; ΔE 20.1 ± 0.6 kcal/mol  (loss of formaldehyde)
BCCCC(N)CC
1. CCC1(N)BCCC1.[H][H]; ΔE 13.6 ± 0.6 kcal/mol  (loss of hydrogen)
2. B[C@@H](C)[C@H](N)CCC; ΔE 0.5 ± 0.6 kcal/mol
3. BC(N)(CC)CCC; ΔE 3.8 ± 0.6 kcal/mol
4. CBCCC(N)CC; ΔE -12.4 ± 0.6 kcal/mol
5. BCC/C=C/CC.N; ΔE 14.4 ± 0.6 kcal/mol  (loss of ammonia)